Retro-[4+2] cycloaddition, calculated barrier and reaction energy (gas phase, electronic energies; products apart; closed-shell steps only; ±0.6 kcal/mol)

barrier, reaction energy in kcal/mol
- N[C@@H]1C=NC(=O)[C@](F)(Cl)O1 → N/C=C/N=C=O.O=C(F)Cl: 34.2, -2.8
- N[C@@H]1C=NC(=O)[C@](F)(Cl)O1 → N/C=C\N=C=O.O=C(F)Cl: 34.7, -6.1
- C=NC1=COCNC1 → C=N.C=NC(=C)C=O: 37.5, 23.7
- NC1=NC(CBr)=C=CC1 → C=CC#CCBr.N#CN: 43.3, 10.7
- CC1=NCSCS1 → C=NC(C)=S.C=S: 44.4, 44.1
- CCSC1=CSNCC1 → C=C(C=S)SCC.C=N: 49.1, 33.4
- CC1=CC(N)(CN)CCO1 → C=C.CC(=O)/C=C(\N)CN: 51.4, 13.9
- S=C1OCC2C=C12 → C=O.S=C=C1C=C1: 52.6, 35.7
- O=C1CC=CSC1 → C=C=O.C=CC=S: 67.0, 42.6